Easiest reactions found, calculated (electronic energies, gas phase; reactants and products apart; closed-shell steps only)

**C=C(Br)N=C=N.C=NC1(C)[BH2-][NH2+]1**

| product | reaction energy (kcal/mol) | barrier (kcal/mol) |
|---|---|---|
| C=NC1(C)[NH2+][BH-]1N/C=N/C(=C)Br | -50.3 ± 0.8 | 39.8 ± 0.8 |
| C=NC1(C)[NH2+][BH-]1C(=N)/N=C(\C)Br | -36.2 ± 0.8 | 43.0 ± 0.9 |
| C=NC1(C)[BH2-][NH+]1C(=N)/N=C(/C)Br | -22.5 ± 0.8 | 54.0 ± 0.8 |

* * *

**C[C@H]1C[C@@]1(ON)[C@H](C)Cl**

| product | reaction energy (kcal/mol) | barrier (kcal/mol) |
|---|---|---|
| C[C@@H](CN)C(=O)[C@H](C)Cl | -57.1 ± 0.6 | 42.8 ± 2.1 |
| C=C[C@]1(ON)C[C@@H]1C.Cl | 19.9 ± 0.6 | 49.5 ± 0.6 |
| C[C@H]1C=C1[C@H](C)Cl.NO | 40.8 ± 0.6 | 83.8 ± 0.6 |

* * *

**O=C=NC[SiH3].c1ccoc1**

| product | reaction energy (kcal/mol) | barrier (kcal/mol) |
|---|---|---|
| O=C=NC[SiH2]C1C=CCO1 | -6.4 ± 0.7 | 36.2 ± 0.7 |
| O=C(/N=C\[SiH3])C1C=COC1 | 8.6 ± 0.7 | 45.4 ± 0.7 |
| C1=COC(C2=NC[SiH2]O2)C1 | -32.6 ± 0.7 | 60.5 ± 0.7 |

* * *

**CB1SN(N)CN/C1=C(\C)F**

| product | reaction energy (kcal/mol) | barrier (kcal/mol) |
|---|---|---|
| CB1S[C@]1(NCN=N)[C@@H](C)F | 12.8 ± 0.8 | 59.7 ± 0.8 |
| CB1SN(N)CNC(C)=C1F | -1.9 ± 0.8 | 113.5 ± 0.8 |